Calculated reactions, lowest barriers found (gas phase, no zero-point energy; relative to separate molecules; products apart, ions in contact; closed-shell steps only; from a machine-learned potential)

reaction, reaction energy, barrier (eV)
NN1CC1(N)N=C=O>>N=NC/C(N)=N\C=O  -0.57 ± 0.02  1.44 ± 0.02
NN1CC1(N)N=C=O>>C=N/C(N)=N\C(N)=O  -2.17 ± 0.02  1.63 ± 0.02
NN1CC1(N)N=C=O>>NC1=NC(=O)CN1N  -1.66 ± 0.02  1.71 ± 0.02
NN1CC1(N)N=C=O>>NC12CN1NC(O)=N2  -0.28 ± 0.02  2.13 ± 0.02
NN1CC1(N)N=C=O>>N=C(CNN)N=C=O  -0.77 ± 0.02  2.34 ± 0.02
NN1CC1(N)N=C=O>>NC12CN1NC(=O)N2  -0.84 ± 0.02  2.86 ± 0.02
BrC1=NCOC2=C1C2>>C=N/C(Br)=C1/CC1=O  -0.47 ± 0.02  0.31 ± 0.03
BrC1=NCOC2=C1C2>>C=C1[C]OCN=C1Br  -0.28 ± 0.02  0.82 ± 0.03
BrC1=NCOC2=C1C2>>BrC1=C2CC2OC=N1  -0.72 ± 0.02  2.30 ± 0.02
CC1OCOBN1O>>CC1=[NH+][BH-](O)OCO1  -2.45 ± 0.02  1.97 ± 0.02
CC1OCOBN1O>>CC1=[N+](O)[BH2-]OCO1  0.79 ± 0.02  2.31 ± 0.02
CC1OCOBN1O>>CC1OCO[BH-]2O[NH+]21  0.02 ± 0.02  2.32 ± 0.02
CC1OCOBN1O>>C=CN(O)BOCO  0.45 ± 0.02  3.25 ± 0.02
CC1OCOBN1O>>C=COCOBNO  0.86 ± 0.02  3.57 ± 0.02
C1=C(N2NO2)C1.O/N=C1\NN(O)O1>>ON1N=C(N(O)[C@@H]2C[C@H]2N2NO2)O1  -2.18 ± 0.04  1.10 ± 0.04
C1=C(N2NO2)C1.O/N=C1\NN(O)O1>>C1CC1=[N+]1NO1.O/N=C1\[N-]N(O)O1  0.96 ± 0.10  1.85 ± 0.05
CC(C)C1COCSN1C>>C.CC(C)C1=NSCOC1  0.18 ± 0.03  3.14 ± 0.09
CC(C)C1COCSN1C>>CSN(C)C(C=O)C(C)C  -0.01 ± 0.03  3.54 ± 0.09
CC(C)C1COCSN1C>>CSN1COCC1C(C)C  -0.18 ± 0.03  4.63 ± 0.09
C=CN/C(F)=C/C([SiH3])CC>>C=CN=C=CC([SiH3])CC.F  0.87 ± 0.03  2.38 ± 0.03
C=CN/C(F)=C/C([SiH3])CC>>C=C/N=C(\F)CC([SiH3])CC  -0.39 ± 0.03  2.66 ± 0.03
C=CN/C(F)=C/C([SiH3])CC>>CC[C@@H]([SiH3])[C@@H]1CC=N[C@@H]1F  -0.80 ± 0.03  3.37 ± 0.03
C=C1CNP(C)C1=N>>C=PC(=N)C(=C)CN  1.20 ± 0.02  2.64 ± 0.02
C=C1CNP(C)C1=N>>CP1NCC2(C)N=C12  1.41 ± 0.02  3.19 ± 0.09
C=C1CNP(C)C1=N>>C=CC(=N)P(C)N=C  0.88 ± 0.02  3.79 ± 0.09
C=C1CNP(C)C1=N>>CP1C(=N)C2(C)CN12  1.01 ± 0.02  3.86 ± 0.03
C=C1CNP(C)C1=N>>C=CCNP(C)C#N  -0.09 ± 0.02  4.13 ± 0.02
CCOC(F)(OC)SC>>CCOC.CSC(=O)F  -0.02 ± 0.03  2.87 ± 0.03
CCOC(F)(OC)SC>>C=C.COC(O)(F)SC  0.78 ± 0.03  2.93 ± 0.03
CCOC(F)(OC)SC>>CCOC(F)=S.COC  0.81 ± 0.03  3.39 ± 0.03
CCOC(F)(OC)SC>>C.CC=O.CSC(=O)F  -0.09 ± 0.03  3.64 ± 0.03
CCOC(F)(OC)SC>>CCCOC(O)(F)SC  -0.48 ± 0.03  4.22 ± 0.03
CCOC(F)(OC)SC>>CC[O-].CO/C(F)=[S+]/C  4.21 ± 0.09  4.23 ± 0.09
C1C[C@H]2N[C@@H]12>>C1=[NH+][CH-]CC1  0.06 ± 0.02  1.87 ± 0.09
C1C[C@H]2N[C@@H]12>>CCC1C=N1  0.02 ± 0.02  2.98 ± 0.09
Cc1cn[nH]c1Cl.O=C1C=CO1>>CC1=CN2N[C@@]1(Cl)[C@@H]1OC(=O)[C@@H]12  0.10 ± 0.04  1.16 ± 0.04
Cc1cn[nH]c1Cl.O=C1C=CO1>>CC1=C(Cl)N=N[C@@H]1[C@@H]1COC1=O  -0.73 ± 0.04  2.04 ± 0.04
C[C@@H]1N=C(N)[C@@H](Cl)S1>>C/C=N/[C@@]1(N)S[C@@H]1Cl  1.19 ± 0.02  1.63 ± 0.02
C[C@@H]1N=C(N)[C@@H](Cl)S1>>Cc1nc(N)cs1.Cl  0.10 ± 0.02  1.64 ± 0.02
C[C@@H]1N=C(N)[C@@H](Cl)S1>>C[C@@H]1NC(=N)[C@@H](Cl)S1  0.33 ± 0.02  2.40 ± 0.02
C[C@@H]1N=C(N)[C@@H](Cl)S1>>CC(N=C=N)SCCl  1.04 ± 0.02  4.00 ± 0.02
C=CC(C)(CO)SC>>C/C=C(/C)CO.C=S  1.16 ± 0.02  1.80 ± 0.02
C=CC(C)(CO)SC>>C/C=C(\C)CO.C=S  1.12 ± 0.02  1.89 ± 0.02
C=CC(C)(CO)SC>>C/C=C(\C)SC.C=O  0.81 ± 0.02  1.98 ± 0.02
C=CC(C)(CO)SC>>C/C=C(/C)SC.C=O  0.76 ± 0.02  1.99 ± 0.02
C=CC(C)(CO)SC>>CS[C@@]1(C)CO[C@H]1C  0.30 ± 0.02  3.03 ± 0.02
C=CC(C)(CO)SC>>CS[C@@]1(C)CO[C@@H]1C  0.30 ± 0.02  3.05 ± 0.03
C=CC(C)(CO)SC>>CSC1(C)CCOC1  -0.32 ± 0.02  3.29 ± 0.02
C=CC(C)(CO)SC>>C=CC(C)(O)CSC  -0.11 ± 0.02  3.42 ± 0.03